Substituent effects on [R]CN=C=S with ethanol (addition), calculated (electronic energies, gas phase; relative to separate molecules; lowest routes found; ±3 kJ/mol)

R = ethynyl: C#CCN=C=S.CCO → C#CCNC(=S)OCC

| R | barrier (kJ/mol) | reaction energy (kJ/mol) |
|---|---|---|
| cyano | 121 | -98 |
| ethynyl | 129 | -94 |
| cyanomethyl | 132 | -98 |
| allyl | 136 | -85 |
| methyl | 137 | -84 |
| hydroxymethyl | 143 | -85 |
| dimethylamino | 179 | -77 |